Loss of hydrogen fluoride, calculated barrier and reaction energy (electronic energies, gas phase; products apart; closed-shell steps only; ±2 kJ/mol)

barrier, reaction energy in kJ/mol
CC#CC(O)(O)F → CC#CC(=O)O.F: 135, -16
OC1(F)C=CCC1 → F.O=C1C=CCC1: 149, +13
OC(F)C=C1CC1 → F.O=CC=C1CC1: 167, +27
C=C(C)C(C)(F)OC → C=C(C)C(=C)OC.F: 204, +70
OC1(F)C=CCC1 → F.OC1=CCC=C1: 212, +66
C=C(C)C(N)C(C)=C=C(N)F → C=C(C)C(N)C(C)=C=C=N.F: 215, +60
C[C@H]1CCC[C@@](F)(Cl)O1 → CC1CCC=C(Cl)O1.F: 237, +81
N[C@H](O)[C@]1(N)C[C@@H](F)OC1=O → F.N[C@H](O)[C@]1(N)C=COC1=O: 246, +78
C[C@H]1P2NC[C@@]2(S)[C@]1(C)F → C=C1[C@@H](C)P2NC[C@@]12S.F: 254, +72
FCC1(F)CCPC1 → F.F/C=C1/CCPC1: 256, +70
C=C(Cl)C(C)(F)CC → C=C(Cl)C(=C)CC.F: 256, +64
N[C@]1(CF)CS[C@@H]1F → F.N=C1CCSC1F: 262, -16
C[C@H]1C(=O)[C@@]1(C)F → C=C1C(=O)C1C.F: 284, +81
C=C(F)PC(C)OC → C#CPC(C)OC.F: 286, +92
CC1=C(N)C[C@H](F)[C@@H](C)N1O → CC1=CCC(N)=C(C)N1O.F: 287, +45
C[C@H]1N=C(Cl)[C@]12C[C@@H]2F → CC1N=C(Cl)C12C=C2.F: 322, +131
CN=C=C(F)C(C)Cl → C=NC#CC(C)Cl.F: 346, +67